Easiest reactions found, calculated (gas phase, no zero-point energy; products apart)

reaction, reaction energy, barrier (kcal/mol)
C[C@@H]1O[C@H]1COCN>>C[C@H](O)[C@@H]1COCN1  -24.0 ± 0.6  53.9 ± 0.6
C[C@@H]1O[C@H]1COCN>>C=N.C[C@@H]1O[C@H]1CO  +17.3 ± 0.6  58.7 ± 0.6
C[C@@H]1O[C@H]1COCN>>CC(=O)CCOCN  -25.6 ± 0.6  64.4 ± 2.1
C[C@@H]1O[C@H]1COCN>>C=CC(O)COCN  -9.2 ± 0.6  65.1 ± 0.6
C[C@@H]1O[C@H]1COCN>>CCC(=O)COCN  -22.5 ± 0.6  65.7 ± 2.1
O=C(C1=CC1)C1N=CC1=S>>[O-]C1=C2C[C@@H]2[N+]2=CC(=S)[C@H]12  +17.0 ± 2.1  26.1 ± 0.7
O=C(C1=CC1)C1N=CC1=S>>S=c1cncc(C2=CC2)o1  -28.5 ± 0.7  26.9 ± 0.7